Lowest calculated barriers found (electronic energies, gas phase; reactants and products apart; closed-shell steps only)

# CCOCC(N)CCl
1. C=C(N)COCC.Cl; barrier 60.5 ± 0.6 kcal/mol   ΔE 13.2 ± 0.6 kcal/mol  (loss of hydrogen chloride)
2. CCOCCC=N.Cl; barrier 62.2 ± 0.6 kcal/mol   ΔE 14.8 ± 0.6 kcal/mol  (loss of hydrogen chloride)
3. CCOCC([NH3+])[CH-]Cl; barrier 69.8 ± 0.6 kcal/mol   ΔE 60.3 ± 0.6 kcal/mol  ([1,3] hydrogen shift)
4. CCO/C=C/CCl.N; barrier 76.8 ± 0.6 kcal/mol   ΔE 13.2 ± 0.6 kcal/mol  (loss of ammonia)
5. C=C(N)CCl.CCO; barrier 78.1 ± 0.6 kcal/mol   ΔE 11.8 ± 0.6 kcal/mol  (loss of ethanol)
6. CCNC(CO)CCl; barrier 83.4 ± 0.6 kcal/mol   ΔE -0.9 ± 0.6 kcal/mol
7. CCOC.N=CCCl; barrier 108.0 ± 0.6 kcal/mol   ΔE 24.1 ± 0.6 kcal/mol
8. CC[C@@H](Cl)[C@H](N)CO; barrier 112.9 ± 2.1 kcal/mol   ΔE -6.3 ± 0.6 kcal/mol
# C=C(O)C(=C)Br.N#C/N=C/CCl
1. N#CN1CC(Br)=C(O)CC1CCl; barrier 10.9 ± 0.8 kcal/mol   ΔE -41.2 ± 0.8 kcal/mol  ([4+2] cycloaddition)
2. C=C(Br)C(=O)CC(=N)/N=C/CCl; barrier 20.2 ± 0.8 kcal/mol   ΔE -26.2 ± 0.8 kcal/mol  (addition)
3. C=C(Br)C(C)(O)N(C#N)/C=C/Cl; barrier 27.4 ± 0.9 kcal/mol   ΔE -17.2 ± 0.8 kcal/mol  (addition)
4. C=C(O)C(Br)CN(C#N)/C=C/Cl; barrier 37.3 ± 0.8 kcal/mol   ΔE -15.5 ± 0.8 kcal/mol  (addition)
# CC(C)(C)c1cnc[nH]1
1. CC(C)(C)C1=NCN=C1; barrier 50.2 ± 0.6 kcal/mol   ΔE 13.6 ± 0.6 kcal/mol  ([1,5] hydrogen shift)
2. CC(C)(C)C1C=NC=N1; barrier 50.9 ± 0.6 kcal/mol   ΔE 16.7 ± 0.6 kcal/mol  ([1,5] hydrogen shift)
3. CC(C)(C)C=C=NC=N; barrier 101.5 ± 0.6 kcal/mol   ΔE 42.5 ± 0.6 kcal/mol
4. C=C(C)C.c1c[nH]cn1; barrier 111.2 ± 0.7 kcal/mol   ΔE 25.3 ± 0.6 kcal/mol
# C/C(O)=N/[C@@H]1O[C@@H]1O
1. CC(=O)/N=C\C(O)O; barrier 12.9 ± 0.6 kcal/mol   ΔE -12.9 ± 0.6 kcal/mol
2. CC(=O)/N=C/OCO; barrier 48.2 ± 0.6 kcal/mol   ΔE -16.1 ± 0.6 kcal/mol
3. CC(O)/N=C\OC=O; barrier 49.7 ± 0.6 kcal/mol   ΔE -10.7 ± 0.6 kcal/mol
# C=C=C(N)C1CC(N)(N)C1
1. C=C[C@@]1(N)N[C@]2(N)C[C@H]1C2; barrier 55.0 ± 0.7 kcal/mol   ΔE -14.3 ± 0.7 kcal/mol
2. C=CC(=N)C1CC(N)(N)C1; barrier 56.0 ± 0.7 kcal/mol   ΔE -19.0 ± 0.7 kcal/mol  ([1,3] hydrogen shift)
3. NC1=CCN[C@]2(N)C[C@H]1C2; barrier 99.4 ± 0.8 kcal/mol   ΔE -22.1 ± 0.7 kcal/mol
# C=CC.S=C1SN=C1S
1. CC(C)N1SC(=S)C1=S; barrier 17.1 ± 0.7 kcal/mol   ΔE -32.2 ± 0.6 kcal/mol  (addition)
2. CCCN1SC(=S)C1=S; barrier 21.0 ± 0.6 kcal/mol   ΔE -31.4 ± 0.6 kcal/mol  (addition)
3. CC1CSC2=C(S)N1S2; barrier 35.7 ± 0.6 kcal/mol   ΔE 25.0 ± 0.6 kcal/mol  ([4+2] cycloaddition)
# CC=C=NC=O.NBCC=O
1. C/C=C/N=C\OB(N)CC=O; barrier 9.3 ± 0.8 kcal/mol   ΔE -57.5 ± 0.8 kcal/mol  (addition)
# CC(C)=C(S)Cl.CC=C=NC=N
1. C=C(C)[C@@](S)(Cl)[C@H](N)N=C=CC; barrier 31.3 ± 0.9 kcal/mol   ΔE -14.6 ± 0.8 kcal/mol  (addition)
# CC1[SiH2]NC1(C)C
1. CC=C(C)C.N=[SiH2]; barrier 49.5 ± 0.5 kcal/mol   ΔE 43.7 ± 0.5 kcal/mol  (retro-[2+2] cycloaddition)
2. C=CC(C)(C)N[SiH3]; barrier 67.0 ± 2.1 kcal/mol   ΔE 9.5 ± 0.5 kcal/mol
3. CCC(C)(C)N=[SiH2]; barrier 101.5 ± 0.5 kcal/mol   ΔE 26.1 ± 0.5 kcal/mol
# CC(C)(O)O/C(O)=C\N
1. CC(C)=O.NCC(=O)O; barrier 23.9 ± 0.6 kcal/mol   ΔE -16.5 ± 0.6 kcal/mol  (loss of acetone)
2. CC(C)=O.NC=C=O.O; barrier 35.6 ± 0.6 kcal/mol   ΔE 25.7 ± 0.6 kcal/mol
3. CC(C)=O.NC=C(O)O; barrier 42.1 ± 0.6 kcal/mol   ΔE 5.5 ± 0.6 kcal/mol  (loss of acetone)
4. CC(C)(O)OC(=O)CN; barrier 47.9 ± 0.6 kcal/mol   ΔE -26.6 ± 0.6 kcal/mol  ([1,3] hydrogen shift)
5. CC(C)(O)O.NC=C=O; barrier 48.9 ± 0.6 kcal/mol   ΔE 17.4 ± 0.6 kcal/mol
# C/N=C1\CC1=O.CCO/C=C/N
1. CCO[C@@H](C=N)[C@]1(O)C/C1=N\C; barrier 4.5 ± 0.8 kcal/mol   ΔE -33.3 ± 0.8 kcal/mol  (addition)
2. CCO[C@@H](C=N)[C@@]1(NC)CC1=O; barrier 11.6 ± 0.8 kcal/mol   ΔE -33.4 ± 0.9 kcal/mol  (addition)
# CC(C)C1(O)CN1O
1. C=NC(=O)C(C)C.O; barrier 34.6 ± 0.6 kcal/mol   ΔE -43.3 ± 0.6 kcal/mol  (loss of water)
2. CC(C)C(C)(O)N=O; barrier 57.7 ± 2.1 kcal/mol   ΔE -11.5 ± 0.6 kcal/mol
3. CC(C)C1(O)C=N1.O; barrier 66.5 ± 0.6 kcal/mol   ΔE -12.2 ± 0.6 kcal/mol  (loss of water)